Easiest reactions found, calculated (electronic energies, gas phase; ±0.8 kcal/mol)

product, reaction energy, barrier (kcal/mol)

COC1C(N)[NH+]1[BH2-]C1OC1F
BN[C@H](N)[C@@H](OC)[C@@H]1O[C@@H]1F	-31	50